Computed reactions and their energies (gas phase, electronic energies; products apart; from a machine-learned potential, ±2 kJ/mol)

Reactant: C=CP(C)OC(C)=S
Product: C/P=C/CSC(C)=O
Reaction energy: 22 kJ/mol

Reactant: C=CP(C)OC(C)=S
Product: C=CP=C.CC(=O)S
Reaction energy: 132 kJ/mol

Reactant: C=CP(C)OC(C)=S
Product: C=C1OP(C)C(C)S1
Reaction energy: -37 kJ/mol

Reactant: C=CP(C)OC(C)=S
Product: C=C=PC.CC(=O)S
Reaction energy: 161 kJ/mol